Calculated reactions (gas phase, electronic energies; relative to separate molecules; closed-shell steps only; machine-learned potential)

reactant: N#CC1NS1.N=C=C(O)CS
product: N=C(C(=N)C1NS1)C(=O)CS
barrier: 17.5 ± 0.8 kcal/mol

reactant: N#CC1NS1.N=C=C(O)CS
product: N=C(C(=N)C1NS1)/C(O)=C/S
barrier: 28.4 ± 0.8 kcal/mol

reactant: N#CC1NS1.N=C=C(O)CS
product: N/C(N=C=C1NS1)=C(/O)CS
barrier: 35.6 ± 0.8 kcal/mol

reactant: N#CC1NS1.N=C=C(O)CS
product: N=CC(O)(CS)N=C=C1NS1
barrier: 48.2 ± 0.8 kcal/mol

reactant: N#CC1NS1.N=C=C(O)CS
product: N=C=C(O)CSC(=N)C1NS1
barrier: 51.3 ± 0.8 kcal/mol

* * *

reactant: C[C@@H](O)[C@@](C)(CO)CS
product: C=S.C[C@@H](O)[C@@H](C)CO
barrier: 82.9 ± 0.6 kcal/mol

reactant: C[C@@H](O)[C@@](C)(CO)CS
product: C.CC(C=O)(CO)CS
barrier: 94.5 ± 0.6 kcal/mol

reactant: C[C@@H](O)[C@@](C)(CO)CS
product: C=O.C[C@H](CS)[C@@H](C)O
barrier: 95.2 ± 0.6 kcal/mol

* * *

reactant: N/C=C(/CN)CC=O
product: N=C[C@@]1(CN)C[C@H]1O
barrier: 27.6 ± 0.6 kcal/mol

reactant: N/C=C(/CN)CC=O
product: N/C=C1/CNC(O)C1
barrier: 35.2 ± 0.6 kcal/mol

reactant: N/C=C(/CN)CC=O
product: NCC1=CNC(O)C1
barrier: 38.5 ± 0.6 kcal/mol

reactant: N/C=C(/CN)CC=O
product: N=C/C(=C/N)CCO
barrier: 64.0 ± 0.6 kcal/mol

reactant: N/C=C(/CN)CC=O
product: N/C=C(\C=C\O)CN
barrier: 70.8 ± 0.6 kcal/mol

reactant: N/C=C(/CN)CC=O
product: N/C=C1/C[C@@H](O)[C@@H]1N
barrier: 71.2 ± 0.6 kcal/mol

* * *

reactant: COC=C=O.ClCC1C[SiH2]1
product: CO/C=C\O[Si@@H]1C[C@H]1CCl
barrier: 20.2 ± 0.7 kcal/mol

reactant: COC=C=O.ClCC1C[SiH2]1
product: CO/C=C/O[Si@@H]1C[C@H]1CCl
barrier: 22.9 ± 0.7 kcal/mol

reactant: COC=C=O.ClCC1C[SiH2]1
product: COCC(=O)[C@@H]1[SiH2][C@@H]1CCl
barrier: 40.4 ± 0.7 kcal/mol

* * *

reactant: C=CNC(=C)C.O=CC1COC1
product: C=C/N=C(\C)CC(O)C1COC1
barrier: 13.0 ± 0.8 kcal/mol

reactant: C=CNC(=C)C.O=CC1COC1
product: C=CNC(=C)COCC1COC1
barrier: 48.9 ± 0.8 kcal/mol

* * *

reactant: O=C1CCCO1.S=C=C1C=CC1
product: S=C=C1CCC1OC1=CCCO1
barrier: 42.2 ± 0.8 kcal/mol

reactant: O=C1CCCO1.S=C=C1C=CC1
product: O[C@@]1([C@H]2C=CC2=C=S)CCCO1
barrier: 46.9 ± 0.9 kcal/mol

* * *

reactant: C#CC1(CC)CN1
product: C#C[C-](CC)[NH+]=C
barrier: 44.8 ± 0.5 kcal/mol

reactant: C#CC1(CC)CN1
product: CCC12[C-]=C[NH+]1C2
barrier: 64.9 ± 0.5 kcal/mol

reactant: C#CC1(CC)CN1
product: C#C/C(=C/C)CN
barrier: 74.5 ± 0.5 kcal/mol

reactant: C#CC1(CC)CN1
product: C=C1N2CC12CC
barrier: 86.8 ± 0.5 kcal/mol

reactant: C#CC1(CC)CN1
product: C#C.CCC1=NC1
barrier: 92.2 ± 0.6 kcal/mol

reactant: C#CC1(CC)CN1
product: C=C=C(C=N)CC
barrier: 93.8 ± 2.1 kcal/mol

reactant: C#CC1(CC)CN1
product: C#CC1=NC1.CC
barrier: 94.2 ± 2.1 kcal/mol

* * *

reactant: C=C/C=C(/CC)C(=C)CC
product: CCC1=C(CC)CCC=C1
barrier: 31.4 ± 0.4 kcal/mol

reactant: C=C/C=C(/CC)C(=C)CC
product: C=C(CC)C1(CC)C=CC1
barrier: 47.8 ± 0.4 kcal/mol